Calculated reactions and barriers (gas phase, electronic energies; products apart; closed-shell steps only; ±2 kJ/mol)

CN[C:1]#C[C:2]1(Br)C(C)=[C:3]1[OH:4] → CN[CH:1]=C=[C:2](Br)C(C)=[C:3]=[O:4] (rearrangement): broken C2–C3, O4–H5; formed C1–H5; Ea = 114 kJ/mol   energy change -157 kJ/mol

CN[C:1]#C[C:2]1(Br)C(O)=[C:3]1[CH3:4] → CN[CH:1]=C=[C:2](Br)C(O)=[C:3]=[CH2:4] (rearrangement): broken C2–C3, C4–H5; formed C1–H5; Ea = 148 kJ/mol   energy change -67 kJ/mol

CNC#C[C:1]1(Br)C(C)=[C:2]1[OH:3] → CNC#C[CH:1](Br)C(C)=[C:2]=[O:3] (rearrangement): broken C1–C2, O3–H4; formed C1–H4; Ea = 261 kJ/mol   energy change -132 kJ/mol

C[C@H]1C(=C=O)P(N)[N:1](C)[C@@H:2]1[NH2:3] → CC(C(=C=O)P(N)[NH:1]C)[CH:2]=[NH:3] (rearrangement): broken N1–C2, N3–H4; formed N1–H4; Ea = 250 kJ/mol   energy change 56 kJ/mol

C[BH-](C)[O+:2]([CH3:1])[CH2:3]c1occ[cH:4]1 → C1=C[CH2:4]C(=[CH2:3])O1.C[BH-](C)[O+:2]=[CH2:1] (fragmentation): broken C1–H5, O2–C3; formed C4–H5; Ea = 228 kJ/mol   energy change 118 kJ/mol

CC[N:1]([OH:2])[CH:3](C)NC → CC/[N:1]=[C:3](\C)NC.[OH2:2] (loss of water): broken N1–O2, C3–H4; formed O2–H4; Ea = 249 kJ/mol   energy change -144 kJ/mol

CNC(C)[N:2]([CH2:1]C)[OH:3] → CNC(C)/[N:2]=[CH:1]/C.[OH2:3] (loss of water): broken C1–H4, N2–O3; formed O3–H4; Ea = 261 kJ/mol   energy change -112 kJ/mol

CCN(O)[CH:1]([CH3:2])[NH:3]C → CCN(O)/[CH:1]=[N:3]/C.[CH4:2] (loss of methane): broken C1–C2, N3–H4; formed C2–H4; Ea = 377 kJ/mol   energy change 32 kJ/mol

O=C(CBr)/[N:1]=N/[SH:2] → O=C(CBr)[NH:1]N=[S:2] ([1,3] hydrogen shift): broken S2–H3; formed N1–H3; Ea = 118 kJ/mol   energy change -23 kJ/mol

C[CH:1]([OH:2])[P:3](C#[N:4])CO → C[CH:1]=[O:2].OC[P:3]=C=[NH:4] (loss of acetaldehyde): broken C1–P3, O2–H5; formed N4–H5; Ea = 182 kJ/mol   energy change 151 kJ/mol

CC(O)[P:1](C#[N:2])[CH2:3][OH:4] → CC(O)[P:1]=C=[NH:2].[CH2:3]=[O:4] (loss of formaldehyde): broken P1–C3, O4–H5; formed N2–H5; Ea = 189 kJ/mol   energy change 172 kJ/mol

N#CP(CO)[CH:2]([CH3:1])[OH:3] → N#CP(CO)[CH:2]=[CH2:1].[OH2:3] (loss of water): broken C1–H4, C2–O3; formed O3–H4; Ea = 296 kJ/mol   energy change 53 kJ/mol

CC(P(CO)[C:2]#[N:3])[OH:1] → CC1P(CO)[C:2](=[NH:3])[O:1]1 (rearrangement): broken O1–H4; formed O1–C2, N3–H4; Ea = 325 kJ/mol   energy change 45 kJ/mol

N#CP(CO)[CH:2]([CH3:1])[OH:3] → N#CP(CO)[CH:2]=[O:3].[CH4:1] (loss of methane): broken C1–C2, O3–H4; formed C1–H4; Ea = 379 kJ/mol   energy change 62 kJ/mol